Loss of carbon monoxide: 4 computed examples (electronic energies, gas phase; products apart; closed-shell steps only; from a machine-learned potential, ±2 kJ/mol)

reaction energy in kJ/mol
O=C1O[C@H]2[C@H](F)[C@H]2S1>>O=CC(F)C=S.[C-]#[O+]  61
C#C/C(C=O)=N/C>>C=C=C=NC.[C-]#[O+]  9
CC(C#CCC=S)C(=O)Cl>>CC(Cl)C#CCC=S.[C-]#[O+]  44
C/C=C(\C=O)OC(N)=O>>C/C=C\OC(N)=O.[C-]#[O+]  -1